[1,3] hydrogen shift, calculated (gas phase, no zero-point energy; closed-shell steps only)

reaction energy, barrier in kJ/mol
- BN(O)C(=O)C=N → BN(O)C(O)=C=N: 142 ± 2, 320 ± 2
- C=C(NC)NN=C=CC → C=C(/N=N/C=C\C)NC: -66 ± 3, 238 ± 3
- C=C(NC)NN=C=CC → CC=C=NN/C(C)=N\C: -34 ± 3, 238 ± 3
- NC1=C[C]OC1=O → N=C1C[C]OC1=O: 45 ± 2, 346 ± 2
- CC/C=N/C=N/CC(C)N → C/C=C/N/C=N/CC(C)N: -14 ± 3, 295 ± 3
- C=C(N)C1OCCO1 → CC(=N)C1OCCO1: -13 ± 2, 277 ± 2
- CC(C)=NC=O → C=C(C)NC=O: -17 ± 2, 273 ± 2
- C/C([O-])=C\C(N)=O → CC(=O)CC(=N)[O-]: 15 ± 2, 182 ± 2
- CCCOC(=O)CC(C)F → CCCO/C(O)=C\C(C)F: 115 ± 3, 305 ± 3
- C=CCC(Cl)N(N)C(=O)F → C=CC[C-](Cl)N([NH3+])C(=O)F: 294 ± 3, 297 ± 3
- CC1=CCCC1C=O → CC1=CCC/C1=C/O: 23 ± 1, 292 ± 2
- CSC(N)=C=CCCl → C[SH+]C([NH-])=C=CCCl: 229 ± 2, 267 ± 2
- CCCC(N)/C=C(/C)O → CCCC(N)CC(C)=O: -25 ± 3, 288 ± 3
- C/C([O-])=C\C(N)=O → CC(O)=C=C(N)[O-]: 158 ± 2, 248 ± 2
- C/C=N/N=C/N → C=CN/N=C/N: 56 ± 2, 292 ± 2
- C/C(C#COCN)=C\O → CC(C#COCN)C=O: -20 ± 3, 276 ± 3
- CC1(N)CCNC(=O)C1 → CC1(N)C=C(O)NCC1: 92 ± 3, 303 ± 3
- C#CC(=C)C(C)(N)C(C)=O → C#CC(=C)C(C)(N)C(=C)O: 37 ± 3, 301 ± 3
- CN1[C@H]2NCC[C@](N)(O)[C@H]21 → CN1[C@H]2NC[CH-][C@]([NH3+])(O)[C@H]21: 272 ± 3, 292 ± 3
- O=C1CCCC(=S)C1=O → O=C1C(=S)CCC=C1O: -24 ± 3, 288 ± 3
- N=C1C=CPOC1 → N=C1CC=POC1: -8 ± 2, 274 ± 2
- C=C=CC(=O)CN → C=C=C/C(O)=C\N: 44 ± 2, 290 ± 2
- CCC(SC)/C(Cl)=C(/C)S → CC[C@H](SC)[C@@H](Cl)C(C)=S: 3 ± 3, 236 ± 3
- C[C@@H](/C=C/N)[C@H](C)Cl → C[C@@H](CC=N)[C@H](C)Cl: -7 ± 2, 277 ± 2
- C#CC(O)CC(C)=N → C#CC(O)/C=C(\C)N: 31 ± 2, 283 ± 2